Calculated reaction energies (electronic energies, gas phase; reactants and products apart; closed-shell steps only; machine-learned potential, ±3 kJ/mol)

From CC[C@H]1CC[C@]1(C)CCO
  CCCCC/C(C)=C/CO   reaction energy -11 kJ/mol
  C=O.CCC1CCC1(C)C   reaction energy 73 kJ/mol  (loss of formaldehyde)
  CCC(CC)/C(C)=C/CO   reaction energy -8 kJ/mol
  C=C(CCO)C(CC)CC   reaction energy -10 kJ/mol

From C=CSC(CO)C(C)C
  CC(C)/C=C/O.CC=S   reaction energy 74 kJ/mol
  CC(C)=CCO.CC=S   reaction energy 82 kJ/mol
  CC(C)[C@H]1CO[C@@H](C)S1   reaction energy -65 kJ/mol
  C=CSC(=C)C(C)C.O   reaction energy 44 kJ/mol  (loss of water)
  C=CS.CC(C)/C=C/O   reaction energy 85 kJ/mol
  C=CSCC(C)C.C=O   reaction energy 80 kJ/mol  (loss of formaldehyde)

From C=Cc1cccs1.NN
  NNCCc1cccs1   reaction energy -72 kJ/mol  (addition)
  CC(NN)c1cccs1   reaction energy -83 kJ/mol  (addition)
  C=C[C@H]1C=C[C@H](NN)S1   reaction energy 5 kJ/mol  (addition)
  C=CC1=CCC(NN)S1   reaction energy -23 kJ/mol  (addition)
  C/C=C1\SC=CC1NN   reaction energy -9 kJ/mol  (addition)

From CP[C@](C)(O)[C@@H](C)N
  C/P=C(/C)C(C)N.O   reaction energy 64 kJ/mol  (loss of water)
  CC(C(C)N)=[PH](C)O   reaction energy 48 kJ/mol  ([1,2] shift of a group)
  C.CPC(=O)C(C)N   reaction energy 41 kJ/mol  (loss of methane)
  C.CPC(C)(O)C=N   reaction energy 70 kJ/mol  (loss of methane)
  CCN.CPC(C)=O   reaction energy 60 kJ/mol